Loss of hydrogen bromide: 12 computed examples (gas phase, no zero-point energy; products apart; closed-shell steps only; from a machine-learned potential, ±0.6 kcal/mol)

(barrier, reaction energy; kcal/mol)
- CCC(C)SCCBr → Br.C=CSC(C)CC: 59, 20
- COPC(=C=CBr)B(C)C=S → Br.C#C/C(=P/OC)B(C)C=S: 45, 12
- COPC(=C=CBr)B(C)C=S → Br.C#C/C(=P\OC)B(C)C=S: 51, 9
- [SiH3]COC(S)Br → Br.[SiH3]COC=S: 24, 4
- C/N=C/C(N)(Br)CNC → Br.CN=C=C(N)CNC: 38, 37
- CS(=O)(=O)OCCBr → Br.C=COS(C)(=O)=O: 66, 21
- CN=C=CSC(C)Br → Br.C=CSC=C=NC: 41, 23
- CBC(C)(C)CCBr → Br.C=CC(C)(C)BC: 60, 23
- C=C(CC)C(C)(S)Br → Br.C=C(CC)C(C)=S: 34, 11
- O=C1C[C@]12O[C@H](Br)NS2 → Br.O=C1CC12OC=NS2: 23, 5
- CC(=S)[C@H](C=O)[C@H](C)Br → Br.C=CC(C=O)C(C)=S: 56, 24
- CCP(Br)C(C)(N)CS → Br.C/C=P\C(C)(N)CS: 60, 44